Loss of hydrogen chloride: 6 computed examples (electronic energies, gas phase; from a machine-learned potential)

barrier in kcal/mol
ClN1NO1>>Cl.N1=NO1  33.2 ± 0.3
ClC1CNCCO1>>C1=COCCN1.Cl  40.8 ± 0.5
CCC(S)(Cl)SCB(C)C>>CCC(=S)SCB(C)C.Cl  30.6 ± 0.7
C=C(O)[C@H](C)[C@@](Cl)(CC)NF>>C=C(O)C(C)/C(CC)=N/F.Cl  28.1 ± 0.8
NC/C(=C\[SiH2]N)C(=O)Cl>>Cl.N[SiH2]/C=C1\CNC1=O  29.3 ± 0.6
CCC(C)(CC)[C@H](C)[C@H](C)Cl>>C/C=C(/C)C(C)(CC)CC.Cl  54.7 ± 0.8